[1,3] hydrogen shift, calculated (electronic energies, gas phase; closed-shell steps only; machine-learned potential, ±2 kJ/mol)

reaction energy, barrier in kJ/mol
CC(C#N)C(N)=O | CC(C#N)C(=N)O | 53 | 199
C=C(N)C(C)OCCl | CC(=N)C(C)OCCl | -9 | 278
NNC(=C=C(O)C[SiH3])CCO | N/N=C(/C=C(/O)C[SiH3])CCO | -93 | 189
N#CC([SiH3])CC(=O)O | N#CC([SiH3])C=C(O)O | 101 | 305
CC(=O)NCC([SiH3])C#N | C=C(O)NCC([SiH3])C#N | 110 | 289